Calculated start, saddle point and product (gas phase, no zero-point energy; from a machine-learned potential, ±0.6 kcal/mol)

OC1(SC#CCl)CN1 → OC1=NC1.S=C=CCl

Start (Å)
O 2.21 -1.04 0.17
C 0.95 -0.49 0.14
S -0.02 -1.38 -1.12
C -1.48 -0.56 -1.04
C -2.56 -0.01 -0.99
Cl -4.00 0.76 -0.94
C 0.69 0.92 0.48
N 0.39 -0.19 1.42
H 2.72 -0.67 -0.56
H -0.14 1.42 -0.01
H 1.52 1.54 0.78
H -0.61 -0.39 1.42

Saddle point (Å), 35.4 kcal/mol above the start
O 1.74 -1.40 0.53
C 1.00 -0.32 0.41
S 0.02 -0.81 -2.00
C -1.39 -0.52 -1.28
C -2.18 -0.21 -0.35
Cl -3.77 0.04 0.12
C 0.91 1.12 0.35
N 0.00 0.13 1.08
H 2.43 -1.40 -0.14
H 0.53 1.56 -0.57
H 1.48 1.76 1.01
H -1.10 -0.03 0.60

Product (Å), 4.9 kcal/mol from the start
O 2.00 -1.42 0.58
C 1.34 -0.28 0.74
S -0.53 -0.80 -2.41
C -1.53 -0.49 -1.26
C -2.36 -0.22 -0.29
Cl -4.05 -0.05 -0.60
C 1.21 1.11 0.44
N 0.33 0.14 1.33
H 2.75 -1.26 0.00
H 0.75 1.44 -0.49
H 1.79 1.85 0.99
H -2.02 -0.09 0.73

Changing bonds at start, saddle and product (Å; atoms numbered as listed): C2-S3 1.82, 2.65, 3.70; N8-H12 1.01, 1.21, 2.44; C5-H12 3.13, 1.46, 1.08